Calculated reactions (gas phase, electronic energies; relative to separate molecules; closed-shell steps only)

**C=C1CCN(CC)C1=O**
1. C/C=[N+]1/CCC(C)=C1[O-]; barrier 74.8 ± 0.6 kcal/mol
2. CC[N+]1=CCC(C)=C1[O-]; barrier 80.2 ± 0.7 kcal/mol
3. C=C(C=O)C/C=N/CC; barrier 96.0 ± 0.6 kcal/mol

**C#C[C@H]1O[C@H]1N.OC1=CCSC1**
1. C=C([C@H]1CSCC1=O)[C@H]1O[C@H]1N; barrier 21.2 ± 0.8 kcal/mol
2. N[C@@H]1O[C@@H]1/C=C/[C@@]1(O)C=CSC1; barrier 37.4 ± 0.8 kcal/mol

**COC12CC=C1CC2**
1. C=CC1=C(OC)CC1; barrier 25.6 ± 0.3 kcal/mol
2. C1CC2=C1CC2.C=O; barrier 59.5 ± 0.3 kcal/mol